Computed reactions and their energies (gas phase, electronic energies; products apart; closed-shell steps only; ±0.7 kcal/mol)

reactant: CC(C)(C(=O)C[OH:3])[C:1]#[N:2]
product: CC1(C)C(=O)C[O:3][C:1]1=[NH:2]
bonds: broken O3-H4; formed C1-O3, N2-H4
reaction energy: -4.2 kcal/mol

reactant: C[C:1](C)(C#[N:2])[C:3](=O)[CH2:4]O
product: C[C:1](C)=C=[NH:2].O=[C:3]=[CH:4]O
bonds: broken C1-C3, C4-H5; formed N2-H5
reaction energy: +67.5 kcal/mol

reactant: C[C:1](C)(C#N)[C:2](=O)[CH2:3][OH:4]
product: C[C:1](C)(C#N)[CH2:3][C:2](=O)[OH:4]
bonds: broken C1-C2, C3-O4; formed C1-C3, C2-O4
reaction energy: -21.4 kcal/mol


reactant: CO[C:1](N(C)SC)([CH3:2])[S:3]C
product: CO[C:1](N(C)SC)=[CH2:2].C[SH:3]
bonds: broken C1-S3, C2-H4; formed S3-H4
reaction energy: +19.3 kcal/mol

reactant: COC(C)(SC)[N:1](C)[S:2][CH3:3]
product: COC(C)(SC)[NH:1]C.[S:2]=[CH2:3]
bonds: broken N1-S2, C3-H4; formed N1-H4
reaction energy: +17.4 kcal/mol

reactant: CSN(C)[C:2](SC)([O:1]C)[CH3:3]
product: CSN(C)[C:2](SC)=[CH2:3].C[OH:1]
bonds: broken O1-C2, C3-H4; formed O1-H4
reaction energy: +16.3 kcal/mol

reactant: CO[C:1](SC)([CH3:2])[N:3](C)SC
product: CO[C:1](SC)=[CH2:2].CS[NH:3]C
bonds: broken C1-N3, C2-H4; formed N3-H4
reaction energy: +20.9 kcal/mol